Substitution at carbon, calculated barrier and reaction energy (electronic energies, gas phase; relative to the pair in contact; products in contact; closed-shell steps only; from a machine-learned potential)

(barrier, reaction energy; kcal/mol)
C=[N+]([O-])[O-].CS(=O)C#N → C=[N+]([O-])OC.N#CS[O-]: 52.4 ± 0.7, -1.9 ± 0.7
C=[N+]([O-])[O-].CSC(=O)Cc1ccco1 → C=[N+]([O-])OC.O=C([S-])Cc1ccco1: 59.2 ± 1.0, 4.8 ± 1.0
CO.[O-]C#CCF → CC(=C=O)CF.[OH-]: 78.4 ± 0.5, 9.0 ± 0.5
C=[N+]([O-])[O-].CSC(=O)Cc1ccco1 → C=[N+]([O-])OCC(=O)SC.[c-]1ccco1: 106.4 ± 1.0, 61.3 ± 1.0